[R]C(C)=N with formic acid (addition): calculated barriers against R (electronic energies, gas phase; relative to separate molecules; lowest routes found; machine-learned potential, ±3 kJ/mol)

R = tert-butyl: CC(=N)C(C)(C)C.O=CO → CC(C)(C)C(C)(N)OC=O

barrier, reaction energy (kJ/mol)
H: 31, -69
carboxy: 40, -50
tert-butyl: 18, -57
dihydroxyboryl: 26, -41
oxiranyl: 14, -55
carbamoyl: 31, -41
isopropenyl: 22, -43